Computed reactant, transition state and product (gas phase, electronic energies; machine-learned potential, ±3 kJ/mol)

CC(=O)OC1C/C1=C(/C)Br → C=C(Br)C(=C)COC(C)=O

19
reactant, positions in Å
C 0.5 2.2 2.4
C 0.2 0.8 2.2
O 0.1 -0.1 3.0
O 0.1 0.6 0.8
C -0.1 -0.8 0.5
C 1.1 -1.6 0.1
C 0.2 -1.1 -0.9
C -0.2 -1.0 -2.2
C -1.4 -0.2 -2.6
Br 0.8 -1.8 -3.5
H 0.2 2.5 3.5
H 1.5 2.4 2.3
H -0.1 2.9 1.7
H -0.9 -1.3 1.0
H 1.1 -2.7 0.4
H 2.1 -1.1 0.1
H -1.9 0.2 -1.8
H -1.1 0.6 -3.3
H -2.1 -0.8 -3.2

19
transition state, 228 kJ/mol above the reactant
C 0.4 2.5 2.2
C -0.3 1.2 1.9
O -1.2 0.7 2.5
O 0.2 0.7 0.7
C -0.4 -0.4 0.2
C 1.6 -1.8 -0.2
C 0.5 -1.2 -0.7
C -0.0 -1.2 -2.0
C -1.3 -0.7 -2.2
Br 1.0 -1.7 -3.5
H 0.3 2.6 3.3
H 1.4 2.5 1.8
H -0.2 3.3 1.7
H -1.0 -1.0 0.9
H 2.2 -2.5 -0.8
H 2.0 -1.5 0.8
H -1.3 -0.1 -1.1
H -1.6 -0.2 -3.1
H -2.2 -1.3 -1.9

19
product, -72 kJ/mol relative to the reactant
C -0.3 2.7 1.6
C -0.6 1.2 1.6
O -1.4 0.7 2.4
O 0.1 0.6 0.7
C -0.2 -0.8 0.6
C 1.6 -2.2 -0.3
C 0.6 -1.4 -0.6
C 0.2 -1.0 -1.9
C -0.9 -0.2 -2.2
Br 1.1 -1.7 -3.4
H -0.8 3.2 2.4
H 0.8 2.8 1.7
H -0.6 3.1 0.7
H 0.2 -1.3 1.5
H 2.2 -2.7 -1.1
H 1.9 -2.5 0.7
H -1.2 -1.0 0.5
H -1.2 0.0 -3.2
H -1.5 0.2 -1.4

Bond lengths, start to saddle to product (Å; atoms in order): C5–C6 1.52, 2.48, 2.45; C9–H17 1.09, 1.29, 2.81; C5–H17 3.07, 1.54, 1.09


C=C1O[Si@@]1(C)[C@]1(F)CO1 → C=C(F)O[Si]1(C)OC1=C

16
reactant, positions in Å
C -2.6 -1.5 -0.0
C -1.3 -1.1 0.0
O -0.3 -1.3 -0.9
Si 0.3 -0.4 0.4
C 1.5 -1.0 1.5
C 0.6 1.4 -0.2
F 0.7 2.3 0.9
C 0.3 1.9 -1.5
O 1.6 1.6 -1.1
H -2.9 -2.1 -0.9
H -3.3 -1.2 0.7
H 1.6 -0.4 2.4
H 2.5 -1.0 1.0
H 1.3 -2.0 1.8
H -0.2 1.3 -2.2
H 0.1 3.0 -1.5

16
transition state, 177 kJ/mol above the reactant
C -2.3 -1.7 -0.7
C -1.0 -1.2 -0.4
O 0.2 -1.7 -0.9
Si 0.4 -0.4 0.1
C 1.6 -0.8 1.5
C 0.3 1.6 0.3
F 1.2 2.4 1.0
C -0.3 2.2 -0.8
O 1.1 0.9 -0.9
H -2.4 -2.5 -1.4
H -3.1 -1.2 -0.2
H 1.6 -0.1 2.3
H 2.6 -0.9 1.1
H 1.3 -1.8 1.9
H -1.1 1.6 -1.3
H -0.2 3.2 -1.0

16
product, -173 kJ/mol relative to the reactant
C -2.2 -1.8 -0.6
C -1.0 -1.4 -0.3
O 0.2 -1.9 -1.0
Si 0.6 -0.7 0.1
C 1.6 -1.0 1.6
C 0.6 2.0 -0.3
F 1.3 2.6 0.6
C -0.4 2.6 -1.0
O 1.0 0.7 -0.6
H -2.4 -2.6 -1.3
H -3.1 -1.3 -0.0
H 1.5 -0.2 2.3
H 2.6 -1.1 1.3
H 1.2 -2.0 2.1
H -1.0 2.1 -1.7
H -0.6 3.6 -0.7

Bond lengths, start to saddle to product (Å; atoms in order): Si4–C6 1.87, 2.00, 2.69; C8–O9 1.45, 1.96, 2.38; Si4–O9 2.77, 1.72, 1.64